Computed reactions, easiest found (gas phase, electronic energies; closed-shell steps only; machine-learned potential, ±0.4 kcal/mol)

CC1CC=NN1
  C=C[N-]/[NH+]=C/C   activation energy 61.9 kcal/mol; ΔE 37.1 kcal/mol
  CC1CC=[NH+][N-]1   activation energy 66.0 kcal/mol; ΔE 24.2 kcal/mol
  C=CC/C=N\N   activation energy 72.5 kcal/mol; ΔE 18.7 kcal/mol
  CC1C[C]NN1   activation energy 75.6 kcal/mol; ΔE 37.7 kcal/mol